Isomers by computed energy, kcal/mol (electronic energies, gas phase; best shapes found)

isomer,energy
CC(C=O)c1ccc(Cl)cc1,0.0
C/C(=C\O)c1ccc(Cl)cc1,5.7 ± 0.8
CC(C=O)=C1C=CC(Cl)C=C1,24.1 ± 0.8
CC1=C2C=CC(Cl)=CC2OC1,30.1 ± 0.8

isomer,energy
CC1=COCC1C,0.0
C=C(C)C(C)C=O,0.7 ± 0.3
C=C(C)/C(C)=C/O,4.4 ± 0.3
C[C@H]1C[C@@]1(C)C=O,4.7 ± 0.3
C=C1COCC1C,5.4 ± 0.3
C=C1C[C@H](O)[C@@H]1C,16.3 ± 0.3

isomer,energy
OC1CCc2sccc21,0.0
O=CCCc1cccs1,3.9 ± 0.6
O/C=C\Cc1cccs1,12.1 ± 0.6
O=C1CCC12C=CCS2,23.0 ± 0.6
O=C[C@H]1C[C@@]12C=CCS2,29.7 ± 0.6
C=COC1C=CSC1=C,41.8 ± 0.6

isomer,energy
CC1=NC(C(C)C)OC1,0.0
CO[C@H]1N=C(C)C[C@@H]1C,3.9 ± 0.6
C=C=NC(OC)C(C)C,33.9 ± 0.6

isomer,energy
C/C=C(/C)NC(C)C(C)=O,0.0
C=C1O[C@H](C)[C@H](C)N[C@H]1C,6.4 ± 0.7
C=C[C@H](C)N[C@@H](C)C(C)=O,6.4 ± 0.7
C=CC(=C)O[C@H](C)[C@H](C)N,17.3 ± 0.7
C#C[C@H](C)N[C@@H](C)[C@@H](C)O,31.3 ± 0.7

isomer,energy
COC(=O)CC(=O)OO,0.0
COC1(O)CC(=O)OO1,8.6 ± 0.4
COC(=O)/C=C(\O)OO,12.6 ± 0.4
CO/C(O)=C\C(=O)OO,20.2 ± 0.4

isomer,energy
C/N=C1\CP(C)OC(C)(N)C1,0.0
CNC1=CC(C)(N)OP(C)C1,3.0 ± 0.8
CN=C=CC(C)(N)OP(C)C,27.1 ± 0.8
C[NH2+]C1=CC(C)(N)OP(C)[CH-]1,55.4 ± 0.8

isomer,energy
O=C1CCCCC1CCl,0.0
CCC/C=C(/C=O)CCl,19.2 ± 0.6
CC/C=C/C(C=O)CCl,24.0 ± 0.6
C=C[C@H](C)[C@@H](C=O)CCl,25.6 ± 0.6
O=CC(CCl)C1CCC1,29.4 ± 0.6

isomer,energy
C[C@]1(S)CO[C@@](C)(N)CN1,0.0
CC(=N)CNC(C)(S)CO,12.3 ± 0.7
C=C(N)CNC(C)(S)CO,15.2 ± 0.7
C[C@]1([S-])CO[C@@](C)(N)C[NH2+]1,16.8 ± 0.7
C[C@]1(S)CO[C@@](C)([NH3+])[CH-]N1,77.3 ± 0.7

isomer,energy
CCC(C=O)SC,0.0
CSC(C)CC=O,1.1 ± 0.5
CSCC(C)C=O,1.8 ± 0.5
CC/C(=C\O)SC,8.0 ± 0.5
CC[C-]1C(O)[S+]1C,57.8 ± 0.5